Calculated reactions, lowest barriers found (gas phase, electronic energies; relative to the pair in contact; products in contact; ±0.7 kcal/mol)

Reactions of FC(F)c1ccccn1.[OH-]
1. FC(F)c1c[c-]ccn1.O; activation energy 2.5 kcal/mol   ΔE -0.4 kcal/mol  (hydrogen transfer between molecules)
2. FC(F)C1=CC=C=C[N-]1.O; activation energy 3.1 kcal/mol   ΔE 0.3 kcal/mol  (hydrogen transfer between molecules)
3. FC(F)c1ccc[c-]n1.O; activation energy 8.6 kcal/mol   ΔE 6.7 kcal/mol  (hydrogen transfer between molecules)

Reactions of CC#Cc1ccccn1.[OH-]
1. CC#Cc1c[c-]ccn1.O; activation energy 3.2 kcal/mol   ΔE 0.8 kcal/mol  (hydrogen transfer between molecules)
2. CC#CC1=CC=C=C[N-]1.O; activation energy 4.5 kcal/mol   ΔE 2.0 kcal/mol  (hydrogen transfer between molecules)
3. C/[C-]=C(\O)c1ccccn1; activation energy 15.7 kcal/mol   ΔE -8.7 kcal/mol  (addition)

Reactions of COc1ccc(-c2ccccn2)cc1.[OH-]
1. COc1ccc(C2=C=CC=C[N-]2)cc1.O; activation energy 7.5 kcal/mol   ΔE 6.4 kcal/mol  (hydrogen transfer between molecules)